Isomers, calculated energies in kJ/mol (electronic energies, gas phase; best shapes found; ±3 kJ/mol)

CC1=NC#CC(=N)CC1  0
CC(C)=NC#CC1=NC1  65
CC(C)=NC#CC1C=N1  82
CC(C)=NC=C=C1C=N1  126
CC(C)=NC#CC1=CN1  200

ClC1=C=C(Br)C/N=C/CN1  0
C=N[C@H]1CN[C@]1(Cl)C#CBr  54
C=NC1C[NH+]2C(Br)=[C-]C12Cl  226